Easiest reactions found, calculated (gas phase, electronic energies; products apart; ±0.6 kcal/mol)

{
 "reactant": "CO[C@]1(C(=O)Cl)C[C@H]1O",
 "reactions_kcal_mol": [
  {
   "product": "CO/C(CC=O)=C(/O)Cl",
   "barrier": 16.3,
   "reaction_energy": 2.5
  },
  {
   "product": "COC(=C=O)CC=O.Cl",
   "barrier": 42.1,
   "reaction_energy": 21.5,
   "type": "loss of hydrogen chloride"
  },
  {
   "product": "CO[C@]12C[C@H]1OC2=O.Cl",
   "barrier": 43.5,
   "reaction_energy": 23.0,
   "type": "loss of hydrogen chloride"
  },
  {
   "product": "C=O.O/C(Cl)=C1/CC1O",
   "barrier": 75.6,
   "reaction_energy": 40.8,
   "type": "loss of formaldehyde"
  },
  {
   "product": "COC(=C=O)C(O)CCl",
   "barrier": 78.6,
   "reaction_energy": 12.0
  }
 ]
}